[1,2] shift of a group, calculated barrier and reaction energy (gas phase, no zero-point energy; closed-shell steps only; from a machine-learned potential)

(barrier, reaction energy; kJ/mol)
- O=[N+]([O-])[SiH2]COC(F)(F)F → O=NO[SiH2]COC(F)(F)F: 41 ± 3, -76 ± 3
- O=[N+]([O-])[SiH2]CCCl → O=NO[SiH2]CCCl: 48 ± 2, -69 ± 2
- COCC[SiH2][N+](=O)[O-] → COCC[SiH2]ON=O: 51 ± 2, -64 ± 2
- CS(=O)(=O)[SiH2]Cc1cccs1 → CS(=O)O[SiH2]Cc1cccs1: 73 ± 3, -95 ± 3
- C[SiH2]S(C)(=O)=O → C[SiH2]OS(C)=O: 75 ± 2, -94 ± 2
- ClC1=CCCOPC1Br → ClC1=CCCO[PH](Br)=C1: 155 ± 3, -10 ± 3
- C/N=C(/OC)PNO → C/N=C(/OC)[PH](=N)O: 193 ± 9, -207 ± 2
- CC(C)(CN)N=S → C/C(CN)=[N+](/C)[S-]: 212 ± 9, -31 ± 9
- CSCC(OP)C(C)C → CSCC([PH2]=O)C(C)C: 275 ± 9, -69 ± 3
- CP(C)[SiH2]C[N+](=O)[O-] → CP(C)[SiH2]CON=O: 280 ± 3, 25 ± 2
- C=CC[SiH2]C[N+](=O)[O-] → C=CC[SiH2]CON=O: 286 ± 2, 30 ± 2
- C[C@@H](O)[C@](C)(O)[C@](C)(O)S → C[C-]([SH+]O)C(C)(O)C(C)O: 343 ± 3, 204 ± 3